Calculated reaction energies (electronic energies, gas phase; reactants and products apart; closed-shell steps only; from a machine-learned potential)

product, reaction energy (kJ/mol)

ON/C(S)=C(/O)Cl
N=C(S)C(=O)Cl.O	-170 ± 2  (loss of water)
N=C(S)C(O)(O)Cl	-212 ± 2  ([1,3] shift of a group)
Cl.O=C=C(S)NO	64 ± 2  (loss of hydrogen chloride)
NO.OC(Cl)=C=S	143 ± 2

---

CC#CSN1C=C(C)C1Cl
CC(=C=S)[C@@]1(C)C=N[C@@H]1Cl	-99 ± 3  ([3,3] sigmatropic shift)
CC#CS/N=C/C(C)=C\Cl	-43 ± 3  (ring opening)
CC1=C(Cl)N=C1.CC=C=S	141 ± 3
C=C=C=S.CC1=CNC1Cl	80 ± 3
CC(Cl)=C=S.CC1=CN=C1	161 ± 3

---

CN/C(=C\O/C=C/N)CO
C#CN.CNC(C=O)CO	93 ± 3
C/N=C(\CO)CO/C=C/N	0 ± 3  ([1,3] hydrogen shift)

---

CBC(C)CCCC
BC.C/C=C/CCC	128 ± 2
CCCCCB(C)C	-51 ± 2

---

C=N/C=C(\CC)CCC
C/C=C(\C=N/C)CCC	8 ± 3  ([1,5] hydrogen shift)
CCC[C@@H]1C=NC[C@@H]1C	-70 ± 3
CC[C@@]1(/C=N/C)C[C@H]1C	19 ± 3

---

C1=CC2CN2S1.CC/N=C\Cl
C/C=N/[C@@H](Cl)[C@H]1CSN2C[C@H]12	-100 ± 3  (addition)
C/C=N/[C@@H](Cl)[C@@H]1C[C@H]2CN2S1	-100 ± 3  (addition)
C/C=N\[C@@H](Cl)[C@H]1CSN2C[C@@H]12	-85 ± 3  (addition)
C/C=N\[C@@H](Cl)[C@H]1C[C@@H]2CN2S1	-80 ± 3  (addition)
C/C=N\[C@@H](Cl)[C@@H]1C[C@@H]2CN2S1	-72 ± 3  (addition)
CCN[C@@H](Cl)[C@@H]1C=C2CN2S1	33 ± 3  (addition)
CCN[C@@H](Cl)[C@H]1C=C2CN2S1	44 ± 3  (addition)

---

C=C(F)c1ccno1.Cc1csc(Br)c1
CC1=CS[C@@]2(Br)[C@H]3C=NOC3=C(F)C[C@@H]12	-8 ± 4  ([4+2] cycloaddition)
C=C1C=C(Br)S[C@@H]1[C@@](C)(F)c1ccno1	-41 ± 4  (addition)
CC1=CC(Br)=[S+]C1C/C(F)=C1\C=C[N-]O1	130 ± 10  (addition)
C=C1C=C(Br)S[C@@H]1[C@](C)(F)c1ccno1	-42 ± 4  (addition)
C=C(F)[C@@]12C=CN(O1)[C@@H]1C(C)=CS[C@@]12Br	110 ± 4  ([4+2] cycloaddition)

---

C=NC(C)(O)ON
C=N.CC(=O)ON	12 ± 2
C=NC(C)=O.NO	45 ± 2
C/N=C(/C)O.N=O	105 ± 2
C/N=C(\C)O.N=O	99 ± 9
C/C(=N\CO)ON	-5 ± 2  ([1,3] shift of a group)